Loss of chloromethane, calculated (gas phase, electronic energies; products apart; closed-shell steps only; machine-learned potential)

barrier, reaction energy in eV
COC1(Cl)C=CNC1(C)C → CC1(C)NC=CC1=O.CCl: 2.42 ± 0.03, -0.28 ± 0.03
CSC(N)Cl → CCl.NC=S: 3.15 ± 0.02, 0.33 ± 0.02
C/C=C(/C)[SiH](C)CCl → C=C/C(C)=[SiH]/C.CCl: 3.66 ± 0.02, 2.04 ± 0.02
C[Si](C)(C#CCF)CCl → CCl.C[Si](C)=C=C=CF: 3.91 ± 0.03, 2.56 ± 0.03
CCCC(N)([SiH3])CCl → CCCC(=N)[SiH3].CCl: 4.49 ± 0.02, 0.88 ± 0.02